Calculated reaction path (electronic energies, gas phase; machine-learned potential, ±0.03 eV)

CC(N)(F)C(=C=O)SCO → CC(=N)C(=C=O)SCO.F (loss of hydrogen fluoride)

Start (Å)
C 2.22 0.07 -0.77
C 0.86 -0.56 -0.52
N 0.55 -1.52 -1.52
F 0.95 -1.17 0.76
C -0.25 0.45 -0.44
C -1.19 0.49 -1.38
O -2.01 0.58 -2.19
S -0.39 1.65 0.82
C -1.31 0.72 2.08
O -2.62 0.39 1.71
H 2.99 -0.69 -0.72
H 2.41 0.81 0.00
H 2.23 0.55 -1.74
H 1.33 -2.14 -1.69
H -0.25 -2.07 -1.24
H -0.79 -0.22 2.27
H -1.27 1.35 2.97
H -3.09 1.21 1.52

Saddle point (Å), 1.60 eV above the start
C 2.26 0.12 -0.58
C 0.87 -0.29 -0.90
N 0.62 -1.41 -1.59
F 0.07 -1.70 0.73
C -0.22 0.59 -0.65
C -1.38 0.36 -1.30
O -2.36 0.26 -1.89
S -0.32 1.76 0.66
C -1.18 0.68 1.87
O -2.53 0.52 1.55
H 2.78 -0.73 -0.15
H 2.26 0.95 0.12
H 2.75 0.43 -1.50
H 1.45 -1.95 -1.78
H -0.02 -1.93 -0.95
H -0.70 -0.30 1.80
H -1.02 1.16 2.84
H -2.98 1.37 1.66

Product (Å), 0.05 eV from the start
C 2.18 -0.11 -0.23
C 0.83 -0.50 -0.77
N 0.61 -1.58 -1.42
F -1.56 -2.69 -2.38
C -0.26 0.44 -0.53
C -1.49 0.21 -1.00
O -2.56 0.08 -1.40
S -0.15 1.93 0.39
C -0.62 1.35 2.05
O -1.92 0.87 2.13
H 2.92 -0.85 -0.53
H 2.15 -0.05 0.85
H 2.47 0.87 -0.60
H 1.45 -2.13 -1.53
H -0.77 -2.29 -2.04
H 0.04 0.53 2.34
H -0.44 2.21 2.70
H -2.53 1.59 1.92

Changing bonds at start, saddle and product (Å; atoms numbered as listed): C2-F4 1.42, 2.30, 3.63; N3-H15 1.01, 1.05, 1.67; F4-H15 2.50, 1.70, 0.95